[R]C1=CC1 with acetic acid (addition): computed barriers for 10 substituents R (gas phase, electronic energies; relative to separate molecules; lowest routes found)

R = vinyl: C=CC1=CC1.CC(=O)O → C=C[C@@H]1C[C@H]1OC(C)=O

| R | barrier (kcal/mol) | reaction energy (kcal/mol) |
|---|---|---|
| methylsulfinyl | 17.6 ± 0.7 | -41.9 ± 0.7 |
| formyl | 17.9 ± 0.4 | -41.1 ± 0.4 |
| fluoromethyl | 23.5 ± 0.6 | -39.3 ± 0.6 |
| dimethylphosphino | 24.5 ± 0.7 | -36.5 ± 0.7 |
| carboxymethyl | 26.5 ± 0.5 | -38.4 ± 0.4 |
| methylthio | 26.7 ± 0.7 | -35.6 ± 0.6 |
| isopropyl | 27.8 ± 0.5 | -37.6 ± 0.4 |
| allyl | 27.9 ± 0.4 | -36.9 ± 0.4 |
| methyl | 28.7 ± 0.3 | -36.6 ± 0.3 |
| vinyl | 28.8 ± 0.4 | -33.8 ± 0.4 |